Calculated barriers (gas phase, no zero-point energy; relative to separate molecules; closed-shell steps only; machine-learned potential)

reactant: COP[C:1]1(Cl)C=N[CH2:2]1
product: COP/[C:1](Cl)=C\N=[CH2:2]
bonds: broken C1-C2
barrier: 26.4 ± 0.6 kcal/mol

reactant: CO[PH:1][C:2]1([Cl:3])C=NC1
product: CO/[P:1]=[C:2]1/C=NC1.[ClH:3]
bonds: broken P1-H4, C2-Cl3; formed Cl3-H4
barrier: 54.9 ± 0.6 kcal/mol

reactant: COP[C:1]1(Cl)[CH:2]=[N:3][CH2:4]1
product: COP[C:1](Cl)=[CH2:4].[CH:2]#[N:3]
bonds: broken C1-C2, N3-C4
barrier: 55.3 ± 2.1 kcal/mol

reactant: COP[C:1]1([Cl:2])C=N[CH2:3]1
product: COP[C:1]1=CN=[CH:3]1.[ClH:2]
bonds: broken C1-Cl2, C3-H4; formed Cl2-H4
barrier: 75.9 ± 2.1 kcal/mol

---

reactant: CC[C:1]1=C[CH2:2][CH:3]=[C:4](C=O)O1
product: CC[C@:1]12C=[CH:2][CH2:3][C@@:4]1(C=O)O2
bonds: broken C2-H5; formed C1-C4, C3-H5
barrier: 69.2 ± 0.4 kcal/mol

reactant: CC[C:1]1=[CH:2][CH2:3]C=[C:4](C=O)O1
product: CC[C@:1]12O[C@@:4]1(C=O)C=[CH:3][CH2:2]2
bonds: broken C3-H5; formed C1-C4, C2-H5
barrier: 74.0 ± 0.4 kcal/mol

reactant: CCC1=CCC=[C:1]([CH:2]=O)[O:3]1
product: CC/C(=C/CC=[C:1]=[C:2]=O)[OH:3]
bonds: broken C1-O3, C2-H4; formed O3-H4
barrier: 97.3 ± 0.4 kcal/mol

reactant: CCC1=C[CH2:1]C=[C:2](C=O)[O:3]1
product: CCC(/C=[CH:1]\C=[CH:2]\C=O)=[O:3]
bonds: broken C1-H4, C2-O3; formed C2-H4
barrier: 106.7 ± 0.4 kcal/mol

---

reactant: C/C(=C/C(C)(C)S)C(=[O:1])[SH:2]
product: C/C(=C/C(C)(C)S)C([OH:1])=[S:2]
bonds: broken S2-H3; formed O1-H3
barrier: 30.8 ± 0.7 kcal/mol

reactant: C/C(=C/C(C)(C)[SH:1])[C:2](=O)[SH:3]
product: CC1=CC(C)(C)[S:1][C:2]1=O.[SH2:3]
bonds: broken S1-H4, C2-S3; formed S1-C2, S3-H4
barrier: 32.1 ± 0.7 kcal/mol

reactant: C/C(=C/C(C)(C)[SH:1])[C:2](S)=[O:3]
product: CC1=CC(C)(C)[S:1][C:2]1(S)[OH:3]
bonds: broken S1-H4; formed S1-C2, O3-H4
barrier: 38.4 ± 0.7 kcal/mol

reactant: C/C(C(S)=[O:3])=[CH:1]/C(C)(C)[SH:2]
product: CC1=C(S)[O:3][S:2]C(C)(C)[CH2:1]1
bonds: broken S2-H4; formed C1-H4, S2-O3
barrier: 53.6 ± 2.1 kcal/mol

reactant: C/C(=C/[C:1](C)([CH3:2])[SH:3])C(=O)S
product: C/C(=C/[C:1](C)=[CH2:2])C(=O)S.[SH2:3]
bonds: broken C1-S3, C2-H4; formed S3-H4
barrier: 62.3 ± 2.1 kcal/mol

---

reactant: CS/[N:3]=[C:4](/C)Cl.NCC(C=[S:2])=[CH2:1]
product: CS[N:3]1[CH2:1]C(CN)=C[S:2][C:4]1(C)Cl
bonds: formed C1-N3, S2-C4
barrier: 23.6 ± 0.8 kcal/mol

reactant: CS/[N:3]=[C:4](/C)Cl.N[CH2:2]C(C=S)=[CH2:1]
product: CS[N:3]([CH2:1]/C(C=S)=[CH:2]/N)[CH:4](C)Cl
bonds: broken C2-H5; formed C1-N3, H5-C4
barrier: 46.9 ± 0.8 kcal/mol